Computed reactions and their energies (electronic energies, gas phase; reactants and products apart; ±0.6 kcal/mol)

Reactions of C#C[C@@H]1S[C@H]1O.CC(N)(N)O
- C=C(OC(C)(N)N)[C@@H]1S[C@H]1O: ΔE = -33.0 kcal/mol  (addition)

Reactions of CC1(C(=O)F)CBS1
- B=S.C=C(C)C(=O)F: ΔE = 13.4 kcal/mol  (retro-[2+2] cycloaddition)
- C[C@@]12C[C@]1(F)OBS2: ΔE = -10.2 kcal/mol